Easiest reactions found, calculated (gas phase, electronic energies; reactants and products apart; closed-shell steps only; ±0.8 kcal/mol)

{"reactant": "C#C/C(Cl)=C\\C.CC1=C(C)C1=S", "reactions_kcal_mol": [{"product": "C#C[C@@]1(Cl)[C@@H](C)SC2=C(C)[C@]21C", "barrier": 28, "reaction_energy": -8, "type": "[4+2] cycloaddition"}, {"product": "C=C1C(C)=C1SC=C=C(Cl)CC", "barrier": 39, "reaction_energy": -4, "type": "addition"}]}
{"reactant": "N#CC1C=C1S.OC1=NN=CC1", "reactions_kcal_mol": [{"product": "N#C[C@@H]1[C@@H]2[C@@]1(S)[C@H]1C[C@]2(O)N=N1", "barrier": 13, "reaction_energy": -35, "type": "[4+2] cycloaddition"}, {"product": "N#C[C@@H]1C[C@@]1(S)N1N=CCC1=O", "barrier": 14, "reaction_energy": -57, "type": "addition"}, {"product": "N#C[C@@H]1[C@H](S)[C@H]1n1nccc1O", "barrier": 32, "reaction_energy": -55, "type": "addition"}]}
{"reactant": "C/C=C(\\OC(C)=O)C(C)C=N", "reactions_kcal_mol": [{"product": "C=CC(=O)C(C)C=N.CC=O", "barrier": 62, "reaction_energy": 27, "type": "loss of acetaldehyde"}, {"product": "C/C=C(\\O)C(C)C=N.C=C=O", "barrier": 73, "reaction_energy": 33, "type": "loss of ketene"}, {"product": "C#N.C/C=C(/CC)OC(C)=O", "barrier": 99, "reaction_energy": 9, "type": "loss of hydrogen cyanide"}]}
{"reactant": "N=C1NOCS1.N=CCN=N", "reactions_kcal_mol": [{"product": "N=CCN(N)NC1=NOCS1", "barrier": 25, "reaction_energy": -4, "type": "addition"}, {"product": "N=C/C=N/NNC1NOCS1", "barrier": 61, "reaction_energy": 2, "type": "addition"}]}